Computed reactant, transition state and product (gas phase, no zero-point energy; machine-learned potential, ±3 kJ/mol)

CC(=O)OC(CC#N)C(=O)O → CC(=O)O.N#C/C=C\C(=O)O (loss of acetic acid)

18
reactant, positions in Å
C 1.3 2.4 1.0
C 0.8 1.2 0.3
O 1.0 0.9 -0.9
O 0.1 0.5 1.1
C -0.6 -0.6 0.5
C 0.3 -1.7 -0.0
C -1.7 -0.2 -0.4
O -2.0 1.0 -0.6
O -2.3 -1.2 -1.0
C 0.6 -1.7 -1.5
N 0.7 -1.8 -2.6
H 0.5 3.0 1.5
H 2.0 2.1 1.8
H 1.9 3.1 0.3
H -1.1 -1.1 1.4
H -0.1 -2.7 0.2
H 1.3 -1.7 0.5
H -2.9 -0.9 -1.6

18
transition state, 185 kJ/mol above the reactant
C 1.4 2.3 1.2
C 1.0 1.0 0.7
O 1.9 0.3 0.1
O -0.1 0.6 1.0
C -0.7 -0.9 0.3
C 0.3 -1.6 -0.4
C -1.8 -0.3 -0.5
O -1.8 0.8 -1.0
O -2.9 -1.2 -0.5
C 0.2 -1.6 -1.9
N 0.2 -1.6 -3.0
H 0.6 2.8 1.7
H 2.3 2.3 1.9
H 1.7 2.9 0.4
H -1.0 -1.3 1.2
H 0.6 -2.5 0.0
H 1.4 -0.6 -0.2
H -3.5 -0.8 -1.1

18
product, 5 kJ/mol relative to the reactant
C 1.3 2.8 1.0
C 0.5 1.7 0.4
O 0.7 1.6 -0.9
O -0.3 1.0 1.1
C -0.8 -2.0 0.3
C 0.4 -2.4 -0.1
C -1.6 -1.0 -0.5
O -1.3 -0.4 -1.5
O -2.9 -0.9 -0.0
C 1.1 -2.0 -1.2
N 1.7 -1.7 -2.2
H 1.0 3.0 2.0
H 2.4 2.4 1.1
H 1.3 3.6 0.4
H -1.3 -2.4 1.2
H 0.9 -3.1 0.6
H 0.1 0.8 -1.2
H -3.3 -0.3 -0.6

Bond lengths, start to saddle to product (Å; atoms in order): O4–C5 1.42, 1.70, 3.12; C6–H17 1.09, 1.56, 3.43; O3–H17 2.93, 1.09, 0.97


CNC1C(=O)C1=C=O → C/[NH+]=C/C(=O)C#C[O-] (ring opening)

13
reactant, positions in Å
C -0.5 -0.6 1.7
N -0.5 -0.9 0.3
C -0.5 0.2 -0.6
C -0.0 0.1 -1.9
O -0.1 -0.3 -3.0
C 0.8 0.9 -1.0
C 2.0 1.1 -0.6
O 3.1 1.4 -0.2
H -1.4 0.0 2.0
H 0.4 -0.1 2.0
H -0.6 -1.5 2.3
H -1.2 -1.6 0.0
H -1.3 1.0 -0.4

13
transition state, 9 kJ/mol above the reactant
C -0.6 0.4 1.9
N -0.6 0.7 0.4
C 0.6 0.5 -0.3
C 0.6 0.6 -1.7
O 0.4 1.3 -2.7
C 0.8 -0.8 -1.4
C 0.4 -2.0 -1.5
O 0.1 -3.1 -1.6
H -0.1 -0.5 2.1
H -1.7 0.2 2.1
H -0.2 1.2 2.5
H -1.3 1.2 0.0
H 1.5 0.6 0.2

13
product, -36 kJ/mol relative to the reactant
C -0.7 1.1 1.9
N -0.5 0.9 0.5
C 0.1 -0.1 -0.1
C 0.2 -0.0 -1.6
O -0.3 1.0 -2.0
C 0.7 -1.1 -2.2
C 1.3 -2.3 -1.8
O 1.8 -3.3 -1.6
H -0.4 0.2 2.5
H -1.8 1.2 2.0
H -0.2 2.0 2.2
H -0.7 1.6 -0.3
H 0.4 -1.0 0.5

Changing bonds at start, saddle and product (Å; atoms numbered as listed): C3–C6 1.55, 1.68, 2.43